Isomers by computed energy, kJ/mol (gas phase, electronic energies; best shapes found; machine-learned potential, ±3 kJ/mol)

C=N[Si](C)(O)C=C=CC  0
CC=C=C[SiH](C)OC=N  66
C=N[SiH](C)OC=C=CC  106
C=N[SiH](C=C=CC)OC  112
C=NO[SiH](C)C=C=CC  238
CC=C=C[Si]1(C)ON1C  258